Calculated reactions, lowest barriers found (gas phase, electronic energies; reactants and products apart; closed-shell steps only; machine-learned potential)

Reactions of N[C@@]1(CO)CCC[C@H]1O
- NC1(CO)C=CCC1.O: ΔE = +12.1 ± 0.6 kcal/mol, barrier 75.1 ± 0.6 kcal/mol  (loss of water)
- N.OCC1=CCCC1O: ΔE = +15.8 ± 0.6 kcal/mol, barrier 85.7 ± 0.6 kcal/mol  (loss of ammonia)
- NC(CO)CCCC=O: ΔE = +10.5 ± 0.6 kcal/mol, barrier 93.3 ± 0.6 kcal/mol
- CCCC(O)C(=N)CO: ΔE = +8.8 ± 0.6 kcal/mol, barrier 95.2 ± 0.6 kcal/mol
- C=O.N[C@H]1CCC[C@H]1O: ΔE = +22.7 ± 0.6 kcal/mol, barrier 97.2 ± 0.6 kcal/mol  (loss of formaldehyde)

Reactions of CPC(C)S.NSCC=O
- CP[C@@H](C)S[C@H](O)CSN: ΔE = -13.6 ± 0.7 kcal/mol, barrier 38.3 ± 0.7 kcal/mol  (addition)
- CC(S)P(C)OCCSN: ΔE = -26.2 ± 0.7 kcal/mol, barrier 56.3 ± 0.7 kcal/mol  (addition)
- C[C@H](CSN)OP[C@@H](C)S: ΔE = -22.8 ± 0.7 kcal/mol, barrier 81.3 ± 0.7 kcal/mol

Reactions of CC[C@@](C)(O)O[C@H](O)NC
- CCC(C)(O)OC=O.CN: ΔE = +1.6 ± 0.7 kcal/mol, barrier 41.7 ± 0.7 kcal/mol  (loss of methylamine)
- CC.CNC(O)OC(C)=O: ΔE = -2.3 ± 0.7 kcal/mol, barrier 88.7 ± 0.7 kcal/mol  (loss of ethane)

Reactions of C=C1S[C@@H](C)O[C@H]1CC
- C=COC(CC)C(C)=S: ΔE = +17.4 ± 0.7 kcal/mol, barrier 62.4 ± 0.6 kcal/mol
- C=C(/C=C/C)SC(C)O: ΔE = +11.6 ± 0.7 kcal/mol, barrier 71.4 ± 0.7 kcal/mol
- C=CSC(=C)C(O)CC: ΔE = +16.4 ± 0.7 kcal/mol, barrier 72.2 ± 0.7 kcal/mol
- C=C=C(CC)OC(C)S: ΔE = +31.9 ± 0.6 kcal/mol, barrier 88.5 ± 0.6 kcal/mol

Reactions of C/C=C(\O)[SiH3]
- C=CC(=O)[SiH3].[H][H]: ΔE = +31.8 ± 0.4 kcal/mol, barrier 65.1 ± 0.3 kcal/mol  (loss of hydrogen)
- C/C=C1\O[SiH2]1.[H][H]: ΔE = +29.4 ± 0.3 kcal/mol, barrier 66.7 ± 0.4 kcal/mol  (loss of hydrogen)
- CCC(O)=[SiH2]: ΔE = +22.1 ± 0.3 kcal/mol, barrier 70.3 ± 0.3 kcal/mol  ([1,3] hydrogen shift)

Reactions of CNC#CCF.O[C@@]12NC[C@@H]1N2
- CN/C=C(\CF)O[C@@]12NC[C@@H]1N2: ΔE = -29.1 ± 0.8 kcal/mol, barrier 54.7 ± 0.8 kcal/mol  (addition)

Reactions of C[C@@H]1C[C@H](O)N([SiH3])S1
- CC1CC=NS1.O[SiH3]: ΔE = -3.0 ± 0.6 kcal/mol, barrier 36.5 ± 0.6 kcal/mol
- C=CC.O/C=[N+](/[SiH3])[S-]: ΔE = +28.3 ± 0.6 kcal/mol, barrier 41.4 ± 0.6 kcal/mol  (retro-[3+2] cycloaddition)
- CC(CC=O)SN[SiH3]: ΔE = +4.9 ± 0.6 kcal/mol, barrier 41.7 ± 0.6 kcal/mol
- C=CCC(O)N([SiH3])S: ΔE = +19.2 ± 0.6 kcal/mol, barrier 64.0 ± 0.7 kcal/mol
- CC(/C=C/O)SN[SiH3]: ΔE = +11.6 ± 0.6 kcal/mol, barrier 76.6 ± 0.6 kcal/mol
- CC(=S)CC(O)N[SiH3]: ΔE = +1.9 ± 0.6 kcal/mol, barrier 76.8 ± 0.6 kcal/mol

Reactions of CN1OCN=NC1=S
- C/N=C(S)/N=N\C=O: ΔE = -26.8 ± 0.6 kcal/mol, barrier 51.3 ± 2.1 kcal/mol
- C[N-]OC/N=N/C#[S+]: ΔE = +45.6 ± 2.1 kcal/mol, barrier 54.2 ± 0.6 kcal/mol  (ring opening)

Reactions of CCBN.ClC1=C(Cl)B1
- CC[BH-]1[NH2+]BC(Cl)=C1Cl: ΔE = -41.1 ± 0.6 kcal/mol, barrier 2.2 ± 0.6 kcal/mol
- CC(BN)B1C(Cl)=C1Cl.[H][H]: ΔE = +0.8 ± 0.6 kcal/mol, barrier 49.0 ± 0.7 kcal/mol
- B=C(Cl)[C@@H](Cl)[C@@H](C)BN: ΔE = 0.0 ± 0.6 kcal/mol, barrier 59.0 ± 0.7 kcal/mol

Reactions of C=NCC#CS.CC1(P)SC1=O
- C=NCC#CSC(=O)C(C)(P)S: ΔE = -27.0 ± 0.8 kcal/mol, barrier 17.4 ± 0.8 kcal/mol

Reactions of C[C@]1(C=N)[C@H]2C[C@]21C
- C#N.CC1=CCC1C: ΔE = -6.7 ± 0.6 kcal/mol, barrier 48.5 ± 0.6 kcal/mol  (loss of hydrogen cyanide)

Reactions of CC1=C=C(O)N=CPC1
- CC1=CC(=O)N=CPC1: ΔE = -33.9 ± 0.6 kcal/mol, barrier 35.0 ± 0.7 kcal/mol  ([1,3] hydrogen shift)
- CC1=C=C([O-])[NH+]=CPC1: ΔE = +15.4 ± 0.6 kcal/mol, barrier 40.0 ± 0.6 kcal/mol  ([1,3] hydrogen shift)
- C=C1C=C(O)N=CPC1: ΔE = -26.4 ± 0.6 kcal/mol, barrier 61.2 ± 0.6 kcal/mol  ([1,3] hydrogen shift)
- CC1N=C(O)C#CCP1: ΔE = -0.9 ± 0.6 kcal/mol, barrier 61.7 ± 0.6 kcal/mol  ([1,5] shift of a group)